Loss of hydrogen bromide, calculated (electronic energies, gas phase; products apart; closed-shell steps only)

(reaction energy; eV)
N#CCCC(=O)Br>>Br.N#CCC=C=O  +1.37 ± 0.02
CS(=O)(=O)O/C=C/CBr>>Br.C=C=COS(C)(=O)=O  +1.60 ± 0.03
O=CCBr>>Br.C=C=O  +0.66 ± 0.01
N[C@@H](O)[C@](O)(Br)C(=O)O>>Br.NC(=O)C(O)C(=O)O  -0.38 ± 0.03
C/C=C(\Br)C(O)N(C)CCl>>Br.C/C=C(\C=O)N(C)CCl  +0.53 ± 0.03
C=CC(Br)OC>>Br.C=C=COC  +1.49 ± 0.02
N[C@@H](O)[C@](O)(Br)C(=O)O>>Br.N/C(O)=C(/O)C(=O)O  +0.15 ± 0.03
FC1C=C(Br)CCC1>>Br.FC1C=C=CCC1  +2.69 ± 0.03
C=CC[C@@]1(C)C[C@](F)(Br)[C@@H]1O>>Br.C=CC[C@@]1(C)C=C(F)[C@@H]1O  +1.18 ± 0.03
C=CCC(C=O)OBr>>Br.C/C=C\C(=O)C=O  -1.24 ± 0.03
O[C@@H]1C=C[C@@H](Br)[C@H]1S>>Br.OC1=CC=CC1S  +0.62 ± 0.03
N[C@@H](O)[C@](O)(Br)C(=O)O>>Br.NC(O)C(=O)C(=O)O  +0.65 ± 0.03